Loss of hydrogen sulfide, calculated barrier and reaction energy (gas phase, electronic energies; products apart; closed-shell steps only; from a machine-learned potential)

(barrier, reaction energy; kcal/mol)
C[C@@H](S)[C@H](Cl)CPO → C=CC(Cl)CPO.S: 69.5 ± 0.6, +22.5 ± 0.6
N=C1C=C(Cl)CC(CS)C1 → C=C1CC(=N)C=C(Cl)C1.S: 75.6 ± 0.7, +20.1 ± 0.7
CCC(CC)=C(C)CS → C=C(C)/C(=C\C)CC.S: 67.0 ± 0.7, +18.6 ± 0.6
CNC(O)OC(N)(N)C(=O)S → CNC1OC(=O)C(N)(N)O1.S: 43.2 ± 0.8, -0.5 ± 0.8
SCCBr → C=CBr.S: 78.4 ± 0.3, +23.6 ± 0.3
CC1=CO[C@@H](S)[C@H](F)C1 → CC1=COC=C(F)C1.S: 68.9 ± 0.6, +20.6 ± 0.6
CCCC(C)(F)S → CC/C=C(/C)F.S: 68.9 ± 0.5, +20.4 ± 0.5
CO[C@@]1(C)CC[C@@H]1S → COC1(C)C=CC1.S: 81.3 ± 2.1, +27.7 ± 0.6
C/N=C(/C)CC1=CC1S → C/N=C(/C)C=C1C=C1.S: 52.5 ± 0.7, +21.7 ± 0.6
SC(Br)CC1CC1 → Br/C=C/C1CC1.S: 74.1 ± 2.1, +20.4 ± 0.5
C[C@@](Cl)(O[C@@H]1NS1)[C@H](N)S → C[C@](Cl)(C=N)O[C@@H]1NS1.S: 49.5 ± 0.7, +18.4 ± 0.7
FC(CS)CCl → C=C(F)CCl.S: 81.1 ± 2.0, +22.0 ± 0.4